Calculated reactions, lowest barriers found (gas phase, electronic energies; reactants and products apart; machine-learned potential)

reaction, barrier, reaction energy (eV)
OCSC(O)F.O[C@]1(Cl)[C@@H]2NN21>>F.O=CSCO.O[C@]1(Cl)[C@@H]2NN21  1.25 ± 0.04  +0.07 ± 0.04
BN(N)/C=N/C.NCCOC=S>>BN(N)C(N=C)SCOCCN  1.75 ± 0.04  +0.22 ± 0.04
C#CC#CCSCC=O>>C#CC1=C=CSCC1O  2.03 ± 0.03  +0.37 ± 0.03
C#CC#CCSCC=O>>C#CC#CCS/C=C/O  2.86 ± 0.03  +0.32 ± 0.03
C#CC#CCSCC=O>>C=C=C=C=CSCC=O  2.99 ± 0.03  +0.17 ± 0.03
C=C1COCOC1=C=O>>O=C1CC2=C1OCOC2  1.09 ± 0.02  -0.40 ± 0.02
C=C1COCOC1=C=O>>C=C(C)C(=C=O)OC=O  2.59 ± 0.02  -0.93 ± 0.02